Addition, calculated barrier and reaction energy (electronic energies, gas phase; relative to separate molecules; closed-shell steps only; ±0.8 kcal/mol)

(barrier, reaction energy; kcal/mol)
- C=CC#CC.C=CC(O)(Cl)Cl → C=C/C=C(\C)OC(Cl)(Cl)C=C: 45.0, -25.6
- CC1=NOCO1.CC=C=CC=S → C/C=C(\C=C\[S-])[N+]1=C(C)OCO1: 21.5, 10.3
- C/C(S)=C(\N)Cl.C=C(Cl)C(C)Br → CC(=S)[C@@](N)(Cl)[C@](C)(Cl)[C@H](C)Br: 22.1, -18.6
- C/C=C(\Br)CF.CC(=O)CP → C=C[C@@](Br)(CF)[C@@](C)(O)CP: 41.2, -2.3
- CC1=C(CO)N1.CC1C=NC=N1 → CC1=N[C@@]1(CO)N1C=N[C@@H](C)C1: 10.0, -52.7
- C/N=C(/C)C#N.ON1CNC1 → C/N=C(/C)C(=N)ON1CNC1: 51.4, -7.1